Loss of carbon dioxide, calculated barrier and reaction energy (gas phase, no zero-point energy; products apart; closed-shell steps only)

barrier, reaction energy in kJ/mol
CN(C)CSSCC(=O)O → CSSCN(C)C.O=C=O: 330 ± 3, -25 ± 3
O=C(O)CCSSCCl → CCSSCCl.O=C=O: 331 ± 3, -26 ± 3
O=C(O)CCSSCOC(F)(F)F → CCSSCOC(F)(F)F.O=C=O: 350 ± 4, -17 ± 4
O=C(O)CSSCO → CSSCO.O=C=O: 329 ± 2, -22 ± 2
O=C(O)CCSSCS → CCSSCS.O=C=O: 322 ± 3, -22 ± 3
O=C(O)CCSSCc1ccccc1 → CCSSCc1ccccc1.O=C=O: 332 ± 4, -19 ± 4
O=C(O)CCSSCC(=O)O → CCSSCC(=O)O.O=C=O: 338 ± 3, -21 ± 3
C#CCSSCCC(=O)O → C#CCSSCC.O=C=O: 329 ± 3, -25 ± 3
O=C(O)CSSCOc1ccccc1 → CSSCOc1ccccc1.O=C=O: 325 ± 4, -27 ± 4
C=CCSSCC(=O)O → C=CCSSC.O=C=O: 319 ± 3, -30 ± 3
CSSCCC(=O)O → CCSSC.O=C=O: 324 ± 2, -21 ± 2
CSSCC(=O)O → CSSC.O=C=O: 321 ± 2, -28 ± 2